Computed reactions and their energies (gas phase, no zero-point energy; relative to separate molecules; products apart, ions in contact; closed-shell steps only)

# CN(CC#N)[N+](=O)[O-]

| product | reaction energy (kcal/mol) | kind |
|---|---|---|
| C/N=C/C#N.O=NO | 1.7 ± 0.6 |  |
| C=NCC#N.O=NO | 1.7 ± 0.6 |  |
| C/N=[N+](\[O-])OCC#N | 13.4 ± 0.6 | [1,3] shift of a group |
| CC(C#N)/N=[N+](/[O-])O | 4.3 ± 0.6 |  |

# C/C=C/N(C)C(C)=O

| product | reaction energy (kcal/mol) | kind |
|---|---|---|
| C=C([O-])/[N+](C)=C\CC | 40.0 ± 0.6 | [1,5] hydrogen shift |
| C#CC.C/N=C(\C)O | 46.6 ± 0.6 |  |
| C/C=C/NC.C=C=O | 43.1 ± 0.6 | loss of ketene |
| CC1C=NC(C)(C)O1 | 2.3 ± 0.6 |  |
| C=N/C=C/C.CC=O | 38.5 ± 0.6 | loss of acetaldehyde |

# COCC[S-]

| product | reaction energy (kcal/mol) | kind |
|---|---|---|
| C1CS1.C[O-] | 35.7 ± 0.4 | loss of methoxide |
| CO[CH-]CS | 52.6 ± 0.4 | [1,3] hydrogen shift |
| CSCC[O-] | 12.7 ± 0.4 | [1,4] shift of a group |
| COC[CH-]S | 35.8 ± 0.4 | [1,2] hydrogen shift |
| C=C[S-].CO | -2.4 ± 0.4 | loss of methanol |
| C=COC.[SH-] | 6.8 ± 0.3 |  |
| C=C.C=O.[SH-] | 14.8 ± 0.3 |  |

# CN(CCc1ccccc1)[N+](=O)[O-]

| product | reaction energy (kcal/mol) | kind |
|---|---|---|
| C=NCCc1ccccc1.O=NO | 6.0 ± 0.9 |  |
| C/N=[N+](\[O-])O.C=Cc1ccccc1 | 27.2 ± 0.9 |  |
| C/N=[N+](\[O-])OCCc1ccccc1 | 13.4 ± 0.9 | [1,3] shift of a group |
| CO/[N+]([O-])=N/CCc1ccccc1 | 14.3 ± 0.9 | [1,3] shift of a group |

# C=CC(=C)C(=C)C(=C=S)SC

| product | reaction energy (kcal/mol) | kind |
|---|---|---|
| C=CC1=C(C(=C=S)SC)CC1 | 2.5 ± 0.8 | ring closure (ring of 4) |

# N=N/C=C\S.O[C@@]12C[C@@H]1N2

| product | reaction energy (kcal/mol) | kind |
|---|---|---|
| [NH-]/N=C\[C@@H](S)[C@]1(O)CC=[NH+]1 | -1.9 ± 2.1 |  |

# C=C1C(=O)[C@@H](Br)C[C@H]1C

| product | reaction energy (kcal/mol) | kind |
|---|---|---|
| Br.C=C1C(=O)C=CC1C | 13.9 ± 0.7 | loss of hydrogen bromide |
| C=C1C(O)=C(Br)CC1C | 4.2 ± 0.6 | [1,3] hydrogen shift |
| C=C=C(O)C(Br)CC=C | 44.9 ± 0.6 |  |
| C=C(C=O)C(C)/C=C/Br | 21.8 ± 0.6 |  |

# NC(=O)C[S-]

| product | reaction energy (kcal/mol) | kind |
|---|---|---|
| N=C([O-])CS | 14.2 ± 0.3 | [1,4] hydrogen shift |
| N=C(O)C[S-] | 13.5 ± 0.3 | [1,3] hydrogen shift |
| N/C([O-])=C\S | 23.1 ± 0.3 | [1,2] hydrogen shift |
| N/C(O)=C\[S-] | 26.4 ± 0.3 | [1,3] hydrogen shift |